Computed reactions, easiest found (gas phase, no zero-point energy; products apart)

{
 "reactant": "CC1=CC(=O)[C@@H]2C[C@H]1C2",
 "reactions_kcal_mol": [
  {
   "product": "CC1=CC[C@H]2C[C@@H]1C2=O",
   "reaction_energy": 3.8,
   "barrier": 50.5,
   "error": 2.1,
   "type": "[1,3] shift of a group"
  }
 ]
}


{
 "reactant": "FC1=C(Cl)CO1",
 "reactions_kcal_mol": [
  {
   "product": "C=C(Cl)C(=O)F",
   "reaction_energy": -42.4,
   "barrier": 23.4,
   "error": 0.4,
   "type": "ring opening"
  },
  {
   "product": "FC1=[O+][CH-]C1Cl",
   "reaction_energy": 43.2,
   "barrier": 70.2,
   "error": 0.4,
   "type": "[1,2] hydrogen shift"
  },
  {
   "product": "F/C(Cl)=C1/CO1",
   "reaction_energy": 13.0,
   "barrier": 100.4,
   "error": 0.4
  }
 ]
}


{
 "reactant": "CN(N)C(O)ON",
 "reactions_kcal_mol": [
  {
   "product": "CNN.NOC=O",
   "reaction_energy": 6.1,
   "barrier": 32.3,
   "error": 0.5
  }
 ]
}


{
 "reactant": "C=C(C)N1CCC1(S)CC",
 "reactions_kcal_mol": [
  {
   "product": "CCC(=S)CCN=C(C)C",
   "reaction_energy": -11.0,
   "barrier": 28.4,
   "error": 0.7
  },
  {
   "product": "C/C=C(/S)CCN=C(C)C",
   "reaction_energy": -7.1,
   "barrier": 45.0,
   "error": 0.8
  },
  {
   "product": "CCC1(S)CCN=C(C)C1",
   "reaction_energy": -27.7,
   "barrier": 50.9,
   "error": 2.1,
   "type": "[1,3] shift of a group"
  },
  {
   "product": "C=C(C)N(CC)C(=S)CC",
   "reaction_energy": -15.2,
   "barrier": 69.9,
   "error": 0.7
  }
 ]
}


{
 "reactant": "C[C@]12N[C@]1(S)[C@H]2N",
 "reactions_kcal_mol": [
  {
   "product": "C[C@@]1(N)C(=S)[C@H]1N",
   "reaction_energy": -16.8,
   "barrier": 36.2,
   "error": 0.5
  },
  {
   "product": "C=C1[NH2+][C-](S)C1N",
   "reaction_energy": 22.4,
   "barrier": 71.7,
   "error": 0.5
  }
 ]
}


{
 "reactant": "CC/C(=C/O)C(C)(O)CC",
 "reactions_kcal_mol": [
  {
   "product": "CC/C(C)=C(/C=O)CC.O",
   "reaction_energy": 4.2,
   "barrier": 33.3,
   "error": 0.4,
   "type": "loss of water"
  },
  {
   "product": "C.CC/C(O)=C(\\C=O)CC",
   "reaction_energy": 6.5,
   "barrier": 61.2,
   "error": 0.4,
   "type": "loss of methane"
  },
  {
   "product": "CC/C=C/O.CCC(C)=O",
   "reaction_energy": 11.7,
   "barrier": 85.6,
   "error": 0.4
  },
  {
   "product": "C.CCC(=O)/C(=C\\O)CC",
   "reaction_energy": -2.4,
   "barrier": 88.2,
   "error": 0.4,
   "type": "loss of methane"
  },
  {
   "product": "CC.CC/C(=C/O)C(C)=O",
   "reaction_energy": -0.1,
   "barrier": 88.5,
   "error": 0.4,
   "type": "loss of ethane"
  },
  {
   "product": "CCC1=CCCC1(C)O.O",
   "reaction_energy": -3.5,
   "barrier": 100.1,
   "error": 0.4,
   "type": "loss of water"
  },
  {
   "product": "CC[C@H]1[C@@H](O)CC[C@@]1(C)O",
   "reaction_energy": -14.9,
   "barrier": 104.3,
   "error": 0.5
  }
 ]
}